Computed reactions and their energies (gas phase, no zero-point energy; relative to separate molecules; products apart, ions in contact; closed-shell steps only)

product, reaction energy (kJ/mol)

# C=C=N/N=C(/N=C)N=S
S=NC1=NCCC2=NN21	2 ± 9


# N=CC#CSN.NN1C(=O)P1F
N=Cc1c(SN)c(=O)n(N)p1F	-355 ± 4
N=CC#CSNC1(O)N(N)P1F	-41 ± 4  (addition)
NC=C=C(NN1C(=O)P1F)SN	-92 ± 4  (addition)


# COC/[O+]=C/c1ccccc1
C=O.C=[O+]Cc1ccccc1	107 ± 2  (loss of formaldehyde)
C/[O+]=C/c1ccccc1.C=O	28 ± 2  (loss of formaldehyde)


# C=C(C)[Si]1(OC)CC1
C=C.C=C(C)/[Si-]=[O+]\C	149 ± 2  (retro-[2+1] cycloaddition)
C=C[SiH](OC)C(=C)C	-42 ± 2
CC[Si]1(OC)C=C1C	-13 ± 2
C=C(C)[Si]1(CC)CO1	-6 ± 2
C=C(C)[SiH]1CC1.C=O	200 ± 2  (loss of formaldehyde)
C=C[Si](OC)=C(C)C	54 ± 2


# C=C1CCC12SCCS2
CC1=C(SCC=S)CC1	60 ± 3
C=C1CC[C-]1[S+]1CCS1	177 ± 3  ([1,2] shift of a group)
C=C1CC[C-]2SCC[S+]12	155 ± 3  ([1,2] shift of a group)
C=CSC1(S)CCC1=C	83 ± 3


# CN(Cc1cccs1)[N+](=O)[O-]
C/N=C/c1cccs1.O=NO	-2 ± 3
C=NCc1cccs1.O=NO	25 ± 3
C/N=[N+](\[O-])OCc1cccs1	53 ± 3  ([1,3] shift of a group)
CO/[N+]([O-])=N/Cc1cccs1	59 ± 3  ([1,3] shift of a group)
CN(CC1=CC=CS1=O)N=O	59 ± 3  ([1,5] shift of a group)
CN1C/C(=C\C=C/[S-])O[N+]1=O	304 ± 9
C=NC.O=[N+]([O-])c1cccs1	69 ± 3


# CN(CS(C)=O)[N+](=O)[O-]
C=NC.CSO[N+](=O)[O-]	132 ± 3
C=NC.CS(=O)[N+](=O)[O-]	56 ± 3
C/N=C/S(C)=O.O=NO	20 ± 3
C=NCS(C)=O.O=NO	14 ± 3
C/N=C\S(C)=O.O=NO	29 ± 3
CN(CS(C)(=O)=O)N=O	-160 ± 3  ([1,4] shift of a group)
CO/[N+]([O-])=N/CS(C)=O	61 ± 3  ([1,3] shift of a group)
C/N=[N+](\[O-])OCS(C)=O	62 ± 3  ([1,3] shift of a group)


# CCC/N=C/OC
CCCN(C)C=O	-73 ± 2  ([1,3] shift of a group)
C=C.C=NCOC	170 ± 2  (loss of ethylene)
C=CC.COC=N	79 ± 2  (loss of propene)
C=O.[CH]NCCC	255 ± 2  (loss of formaldehyde)


# CC(C)C(=S)/C=C/F
CC(C)=C(S)/C=C/F	9 ± 2  ([1,3] hydrogen shift)
C=CC.F/C=C/C=S	113 ± 2  (loss of propene)
C#CC(=S)C(C)C.F	110 ± 2  (loss of hydrogen fluoride)


# CSC(C)P(C)C=O
C/P=C\O.C=CSC	131 ± 2
CC=P(C)(C=O)SC	94 ± 2  ([1,2] shift of a group)
C=CP(C)C=O.CS	102 ± 2  (loss of methanethiol)
C[C@@H]1SC[C@@H](O)P1C	-44 ± 2
C.CSC(C)P=C=O	45 ± 2  (loss of methane)


# C/C(N)=C(/[SiH3])COCCl
C=C([SiH3])C(C)(N)Cl.C=O	61 ± 3  (loss of formaldehyde)
C=C([SiH3])C(C)=[NH2+].C=O.[Cl-]	48 ± 3
C/C(N)=C(/[SiH3])CCl.C=O	56 ± 3  (loss of formaldehyde)


# BC1CCCNC1
[BH3-]C12CCC[NH+]1C2	122 ± 2
BN1CCCCC1	-170 ± 2
C=[N+]1[BH2-]C(CC)C1	20 ± 2
BC(CC)CN=C	68 ± 2